Calculated reactions, lowest barriers found (gas phase, electronic energies; products apart; ±0.5 kcal/mol)

Reactant: CPOC(C)(F)S
Product: CPOC(C)=S.F
Barrier: 36.5 kcal/mol
Reaction energy: 3.3 kcal/mol

Reactant: CPOC(C)(F)S
Product: CC(F)=S.CPO
Barrier: 43.9 kcal/mol
Reaction energy: 12.9 kcal/mol

Reactant: CPOC(C)(F)S
Product: CC(=O)S.CPF
Barrier: 44.7 kcal/mol
Reaction energy: -3.8 kcal/mol

Reactant: CPOC(C)(F)S
Product: CP1OC(C)(F)S1.[H][H]
Barrier: 61.9 kcal/mol
Reaction energy: 10.8 kcal/mol